[1,3] shift of a group: 15 computed examples (electronic energies, gas phase; closed-shell steps only)

barrier in kJ/mol
CC(Br)C=O>>C/C=C/OBr  251 ± 9
C1=CO[SiH2]C1>>O=CC1C[SiH2]1  247 ± 1
C=NC1CC1=N>>N=C1C=NCC1  115 ± 9
OC1(F)C=CCO1>>OC1=CC(F)CO1  210 ± 2
C#CC(Br)CF>>FCC=C=CBr  226 ± 9
CS(=O)C(Br)CC(F)(F)F>>C[S+]([CH-]CC(F)(F)F)OBr  252 ± 3
C/C=C(/OC=N)C(C)N>>C[C@H](C=N)C(=O)[C@@H](C)N  289 ± 3
CC(=S)N1CC1Cl>>CC1=NC(Cl)CS1  168 ± 2
C=C1N[SiH2]SS1>>S=C1CS[SiH2]N1  237 ± 9
CC(Br)c1ccco1>>C/C=C1/OC=CC1Br  170 ± 9
C=CO/C=C/SN>>NS/C=C/CC=O  286 ± 2
CC(CO)N=C=S>>CC(CO)SC#N  257 ± 2
CCC(Br)CNC(C)=O>>CCC(Br)COC(C)=N  317 ± 3
CC#CC1C=C(C)OC1>>CC#CC1(C)C=CCO1  358 ± 2
CCC1=C(C)CCN1OC>>CC/C(=N\OC)C1(C)CC1  258 ± 9